Computed barriers and reaction energies (gas phase, electronic energies; reactants and products apart; closed-shell steps only)

CC1=C2C(=S)C(C(=O)Cl)[N:2]2[O:1]1 → CC(C1=[N:2]C(C(=O)Cl)C1=S)=[O:1] (ring opening): broken O1–N2; barrier 0.18 ± 0.03 eV; ΔE -3.12 ± 0.03 eV

O=C(Cl)C1C(=[S:2])C2=C([CH3:1])ON21 → O=C(Cl)C1C([SH:2])=C2C(=[CH2:1])ON21 ([1,5] hydrogen shift): broken C1–H3; formed S2–H3; barrier 1.36 ± 0.03 eV; ΔE +0.56 ± 0.03 eV

c1cc(C2C[S:2][CH2:1][S:3]2)ccn1 → c1cc(C2C[S+:2]([CH2-:1])[S:3]2)ccn1 ([1,2] shift of a group): broken C1–S3; formed S2–S3; barrier 2.98 ± 0.10 eV; ΔE +1.88 ± 0.03 eV

c1cc([CH:3]2SC[S:1][CH2:2]2)ccn1 → c1cc([C:3](SC[SH:1])=[CH2:2])ccn1 (rearrangement): broken S1–C2, C3–H4; formed S1–H4; barrier 3.27 ± 0.03 eV; ΔE +0.69 ± 0.03 eV

c1cc(C2S[CH2:1][S:2][CH2:3]2)ccn1 → c1cc(C(S[CH3:1])[CH:3]=[S:2])ccn1 (rearrangement): broken C1–S2, C3–H4; formed C1–H4; barrier 3.52 ± 0.09 eV; ΔE +0.71 ± 0.03 eV

c1cc(C2CS[CH2:1]S2)c[cH:2]n1 → C1=CC(C2C[S+]=[CH:1]S2)=C[CH2:2][N-]1 (hydrogen shift): broken C1–H3; formed C2–H3; barrier 3.98 ± 0.04 eV; ΔE +2.85 ± 0.09 eV

c1cc(C2SCS[CH2:1]2)c[cH:2]n1 → C1=CC(C2SC[S+]=[CH:1]2)=C[CH2:2][N-]1 ([1,5] hydrogen shift): broken C1–H3; formed C2–H3; barrier 4.67 ± 0.03 eV; ΔE +3.06 ± 0.09 eV

B[CH:1](C[NH2:2])C(C)(C)C → [BH2-]=[C:1](C[NH3+:2])C(C)(C)C ([1,3] hydrogen shift): broken C1–H3; formed N2–H3; barrier 1.70 ± 0.02 eV; ΔE +1.16 ± 0.03 eV

B[CH:1](C[NH2:2])[C:3](C)(C)C → [BH2-]=[CH:1]C[NH2+:2][C:3](C)(C)C ([1,3] shift of a group): broken C1–C3; formed N2–C3; barrier 3.24 ± 0.03 eV; ΔE +1.07 ± 0.02 eV

B[CH:1](CN)[C:2](C)(C)[CH3:3] → B[C:1](CN)=[C:2](C)C.[CH4:3] (loss of methane): broken C1–H4, C2–C3; formed C3–H4; barrier 3.58 ± 0.02 eV; ΔE +0.49 ± 0.02 eV

B[CH:1](CN)[C:2](C)(C)[CH3:3] → B[CH2:1]CN.C[C:2](C)=[CH2:3] (fragmentation): broken C1–C2, C3–H4; formed C1–H4; barrier 3.76 ± 0.03 eV; ΔE +0.84 ± 0.02 eV

B[CH:1](C(C)(C)C)[CH2:2][NH2:3] → B[CH2:1]C(C)(C)C.[CH2:2]=[NH:3] (fragmentation): broken C1–C2, N3–H4; formed C1–H4; barrier 4.04 ± 0.02 eV; ΔE +0.77 ± 0.02 eV

CS/[CH:1]=C(\C)[SH:2] → CS[CH2:1]C(C)=[S:2] ([1,3] hydrogen shift): broken S2–H3; formed C1–H3; barrier 2.33 ± 0.02 eV; ΔE -0.15 ± 0.02 eV

S/C(=C/[S:2][CH3:1])[CH3:3] → SC(C=[S:2])=[CH2:3].[CH4:1] (loss of methane): broken C1–S2, C3–H4; formed C1–H4; barrier 2.88 ± 0.09 eV; ΔE +0.65 ± 0.02 eV

CS/C=[C:1](\[CH3:2])[SH:3] → CSC=[C:1]=[S:3].[CH4:2] (loss of methane): broken C1–C2, S3–H4; formed C2–H4; barrier 4.40 ± 0.02 eV; ΔE +1.03 ± 0.02 eV

CC[C@@H:1]1N[C@:2]1([SiH2]F)C(=O)F → CC/[CH:1]=[NH+]/[C:2]([SiH2]F)=C(\[O-])F (ring opening): broken C1–C2; barrier 1.33 ± 0.03 eV; ΔE -0.05 ± 0.03 eV

CC[C@H]1[C@](C(=O)F)([SiH2:2]F)[NH:1]1 → CC[C@H]1[C@](C(=O)F)([SiH-:2]F)[NH2+:1]1 ([1,3] hydrogen shift): broken Si2–H3; formed N1–H3; barrier 2.42 ± 0.03 eV; ΔE +1.96 ± 0.03 eV

CC[C@H]1[C@@]([SiH2]F)([C:2](F)=[O:3])[NH:1]1 → CC[C@H]1[C@]2([SiH2]F)[N:1]1[C@:2]2(F)[OH:3] (rearrangement): broken N1–H4; formed N1–C2, O3–H4; barrier 2.85 ± 0.03 eV; ΔE +1.52 ± 0.03 eV

F[SiH2][C@]1([C:2](F)=[O:3])N[C@H]1C[CH3:1] → F[SiH2][C@]12N[C@H]1C[CH2:1][C@@:2]2(F)[OH:3] (rearrangement): broken C1–H4; formed C1–C2, O3–H4; barrier 3.72 ± 0.03 eV; ΔE +0.22 ± 0.03 eV

C/C(=[CH:1]/CC(C)S)[CH2:2][CH2:3][SH:4] → CC([CH2:1]CC(C)S)=[CH2:2].[CH2:3]=[S:4] (fragmentation): broken C2–C3, S4–H5; formed C1–H5; barrier 1.76 ± 0.03 eV; ΔE +1.23 ± 0.03 eV

C/[C:1](=C/[CH2:2][CH:3](C)[SH:4])CCS → C[CH:1](C=[CH2:2])CCS.C[CH:3]=[S:4] (fragmentation): broken C2–C3, S4–H5; formed C1–H5; barrier 1.90 ± 0.03 eV; ΔE +1.11 ± 0.03 eV

CC(S)C/[CH:2]=[C:1](/C)CC[SH:3] → C[C@@H](S)C[CH2:2][C@@:1]1(C)CC[S:3]1 (rearrangement): broken S3–H4; formed C1–S3, C2–H4; barrier 2.20 ± 0.09 eV; ΔE -0.09 ± 0.03 eV

C/[C:1](=C/[CH2:2][CH:3](S)[CH3:4])CCS → C[CH:1](C=[CH2:2])CCS.S[CH:3]=[CH2:4] (fragmentation): broken C2–C3, C4–H5; formed C1–H5; barrier 2.75 ± 0.03 eV; ΔE +1.23 ± 0.03 eV

C/C(=C/[CH2:1][CH:2](C)[SH:3])CCS → C/C(=C/[CH3:1])CCS.C[CH:2]=[S:3] (fragmentation): broken C1–C2, S3–H4; formed C1–H4; barrier 3.34 ± 0.03 eV; ΔE +0.96 ± 0.03 eV

CC(S)C/[CH:2]=[C:1](/C)[CH2:3]CS → CC(S)C[C:2]#[C:1]C.SC[CH3:3] (fragmentation): broken C1–C3, C2–H4; formed C3–H4; barrier 4.93 ± 0.03 eV; ΔE +1.44 ± 0.03 eV

CC/C(F)=[N:1]/[O:2][C:3](=S)[SH:4] → CC/C(F)=[NH+:1]/[O-:2].S=[C:3]=[S:4] (fragmentation): broken O2–C3, S4–H5; formed N1–H5; barrier 0.85 ± 0.03 eV; ΔE +0.45 ± 0.03 eV

CC/C(F)=[N:1]/[O:2]C(S)=[S:3] → CC/C(F)=[N:1]/[S:3]C(S)=[O:2] ([1,3] shift of a group): broken N1–O2; formed N1–S3; barrier 1.44 ± 0.09 eV; ΔE -1.73 ± 0.03 eV

CC/C(F)=N/[O:1][C:2](=S)[SH:3] → CC/C(F)=N/[OH:1].S=[C:2]=[S:3] (fragmentation): broken O1–C2, S3–H4; formed O1–H4; barrier 1.78 ± 0.03 eV; ΔE -0.32 ± 0.03 eV

CC/[C:1](=N/OC(=S)[SH:3])[F:2] → CC[c:1]1noc(=S)[s:3]1.[FH:2] (loss of hydrogen fluoride): broken C1–F2, S3–H4; formed C1–S3, F2–H4; barrier 2.43 ± 0.03 eV; ΔE -0.58 ± 0.03 eV

C[CH2:1]/C(F)=[N:2]/OC(=S)S → C/[CH:1]=C(\F)[NH:2]OC(=S)S ([1,3] hydrogen shift): broken C1–H3; formed N2–H3; barrier 2.97 ± 0.03 eV; ΔE +0.57 ± 0.03 eV

N=C1C[CH:1]=[N:2]C1.OCN[C:4]#C[NH2:3] → N=C1C[CH:1]([C:4](=C=[NH:3])NCO)[NH:2]C1 (addition): broken N3–H5; formed C1–C4, N2–H5; barrier 0.61 ± 0.04 eV; ΔE -1.25 ± 0.04 eV

C1=NC[C:2](=[NH:1])C1.N[C:3]#C[NH:4]CO → N[C:3](=C=[N:4]CO)[C:2]1([NH2:1])CC=NC1 (addition): broken N4–H5; formed N1–H5, C2–C3; barrier 0.91 ± 0.04 eV; ΔE -1.28 ± 0.04 eV